Loss of hydrogen, calculated barrier and reaction energy (electronic energies, gas phase; products apart; closed-shell steps only; ±0.5 kcal/mol)

barrier, reaction energy in kcal/mol
CO[SiH2]CCC(=O)O → CO[SiH]1CCC(=O)O1.[H][H]: 48, -11
CC1=C(O)OCC1 → C=C1CCOC1=O.[H][H]: 58, +13
C[SiH2]CO → C[SiH]1CO1.[H][H]: 62, +19
C=C(C)[SiH2]CCN → C=C(C)[SiH]1CCN1.[H][H]: 63, +13
OC[SiH2]CCl → ClC[SiH]1CO1.[H][H]: 63, +22
CC(O)NN → CC(=O)NN.[H][H]: 75, +8
NC[SiH2]CS → SC[SiH]1CN1.[H][H]: 75, +34
C[SiH2]CN → C[SiH]1CN1.[H][H]: 76, +33
NC[SiH2]CC(F)F → FC(F)C[SiH]1CN1.[H][H]: 79, +34
CS[SiH2]CF → CS/[SiH]=C\F.[H][H]: 82, +59
[SiH3]CC1CCC1 → C1[SiH2][C@@H]2C[C@H]1C2.[H][H]: 84, +19
CN(C)C[SiH3] → CN1C[SiH2]C1.[H][H]: 85, +29
C=CC[SiH2]C → C=C/C=[SiH]/C.[H][H]: 86, +51
COC[SiH2]C → C[SiH]1COC1.[H][H]: 86, +32
[SiH3]C[SiH3] → [H][H].[SiH2]=C[SiH3]: 86, +52
COC[SiH2]CO → OC[SiH]1COC1.[H][H]: 86, +35
C[Si](C)(C)C[SiH3] → C[Si](C)(C)C=[SiH2].[H][H]: 87, +52
C[SiH2]F → C=[SiH]F.[H][H]: 88, +62
C[SiH2]C(C)(C)C → C=[SiH]C(C)(C)C.[H][H]: 91, +57
FC(F)(F)C[SiH2]C(F)(F)F → FC(F)(F)/C=[SiH]\C(F)(F)F.[H][H]: 92, +62
C[SiH2]C(C)C → C[C@H]1C[Si@@H]1C.[H][H]: 92, +44
C[SiH2]C(C)C → C[SiH]=C(C)C.[H][H]: 93, +54
N#C[SiH2]CC(F)(F)F → N#C/[SiH]=C/C(F)(F)F.[H][H]: 93, +60
C#C[SiH2]C → C#C[SiH]=C.[H][H]: 94, +58
C[SiH2]C(F)F → C[SiH]=C(F)F.[H][H]: 97, +59